Partners for [SiH3]CBr: lowest calculated barriers found (gas phase, electronic energies; relative to the pair in contact; products in contact; from a machine-learned potential, ±1.7 kJ/mol)

| partner | products | barrier (kJ/mol) | reaction energy (kJ/mol) |
|---|---|---|---|
| hydronium | C1[SiH2][Br+]1.O.[H][H] | 9 | -5 |
| acetaldehyde enolate | O=CCC[SiH3].[Br-] | 20 | -212 |
| borohydride | B.C[SiH3].[Br-] | 43 | -83 |
| acetylium | C/C=[O+]/[SiH2]CBr | 77 | -163 |
| protonated formaldehyde | C1O[SiH2]C[Br+]1.[H][H] | 92 | -58 |